[R]C=CCCl with cyanomethanide: computed barriers for 8 substituents R (electronic energies, gas phase; relative to the pair in contact; products in contact; lowest routes found; from a machine-learned potential, ±3 kJ/mol)

R = chloro: Cl/C=C/CCl.[CH2-]C#N → C=CC(Cl)CC#N.[Cl-]

barrier, reaction energy (kJ/mol)
2-hydroxyethyl: 48, -193
ethyl: 41, -212
methoxy: 49, -201
chloro: 40, -175
cyclopropyl: 58, -174
2-furyl: 49, -186
trifluoromethyl: 12, -220
tert-butyl: 54, -193